Easiest reactions found, calculated (gas phase, electronic energies; ±2 kJ/mol)

reaction, barrier, reaction energy (kJ/mol)
N=C/C=C\N=C\O>>OC1N=CC=CN1,53,-42
N=C/C=C\N=C\O>>N=C/C=C\NC=O,154,-69
N=C/C=C\N=C\O>>N/C=C\C1N=C1O,252,114
N=C/C=C\N=C\O>>NC=C=C/N=C/O,289,88